Calculated reactions, lowest barriers found (electronic energies, gas phase; relative to separate molecules; products apart, ions in contact; machine-learned potential)

Reactions of CCC1C=C1SNN
  CC/C=C\[C]SNN   barrier 23.1 ± 0.6 kcal/mol, ΔE = 4.2 ± 0.6 kcal/mol
  CCC1CC1=S.N=N   barrier 29.8 ± 0.6 kcal/mol, ΔE = -1.2 ± 0.6 kcal/mol
  CCC1C=C1[S-].N=[NH2+]   barrier 43.0 ± 2.1 kcal/mol, ΔE = 41.9 ± 2.1 kcal/mol

Reactions of C=NC#COC.FC1(CS)NO1
  C=N[C@@H]([C]OC)SC[C@@]1(F)NO1   barrier 35.3 ± 2.2 kcal/mol, ΔE = -2.9 ± 0.8 kcal/mol

Reactions of C=C/C(S)=C\S
  C/C=C(/S)C=S   barrier 25.9 ± 0.4 kcal/mol, ΔE = -3.1 ± 0.4 kcal/mol
  C/C=C1\SC1S   barrier 43.0 ± 0.4 kcal/mol, ΔE = 7.1 ± 0.4 kcal/mol
  C=CC(=[SH+])C[S-]   barrier 45.7 ± 0.4 kcal/mol, ΔE = 42.0 ± 2.0 kcal/mol
  C/C=C(\S)C=S   barrier 48.4 ± 0.4 kcal/mol, ΔE = -4.1 ± 0.4 kcal/mol
  SC1=CCC1S   barrier 49.6 ± 0.4 kcal/mol, ΔE = 8.7 ± 0.4 kcal/mol
  C=CC(=S)CS   barrier 51.8 ± 0.4 kcal/mol, ΔE = -0.8 ± 0.4 kcal/mol

Reactions of CN[SiH](C)N.OC12CN(C1)C2
  CN[Si](C)(N)OC12CN(C1)C2.[H][H]   barrier 39.6 ± 0.8 kcal/mol, ΔE = -26.3 ± 0.8 kcal/mol

Reactions of C#CC(N)(CO)N(C)C=O
  C#CC(=N)CO.C/N=C/O   barrier 36.1 ± 0.7 kcal/mol, ΔE = 21.3 ± 0.7 kcal/mol
  C#C[C@@]1(N)CO[C@@H](O)N1C   barrier 53.8 ± 0.7 kcal/mol, ΔE = 6.2 ± 0.7 kcal/mol
  C=C=C(N)CO.CN=C=O   barrier 59.9 ± 0.7 kcal/mol, ΔE = 5.1 ± 0.7 kcal/mol
  C#CC(=N)CO.CNC=O   barrier 61.1 ± 0.7 kcal/mol, ΔE = 9.8 ± 0.7 kcal/mol
  C#CC(N)N(C)C=O.C=O   barrier 87.6 ± 0.7 kcal/mol, ΔE = 19.4 ± 0.7 kcal/mol

Reactions of C=N[C]C1=CC1.CC(F)S
  C/N=C(\SC(C)F)C1=CC1   barrier 8.7 ± 0.7 kcal/mol, ΔE = -50.8 ± 0.7 kcal/mol